Addition, calculated (gas phase, electronic energies; relative to separate molecules; closed-shell steps only)

barrier, reaction energy in kJ/mol
- N#CSCS.O=C1C=C1 → N#CSCSC1C=C1O: 90 ± 3, -51 ± 3
- COC(N)(O)O.NC1=CNOC1 → COC(O)(O)N[C@@H]1NOC[C@H]1N: 228 ± 4, -81 ± 4
- C/C=C(/C)S.N#CC12[CH-][S+]1N2 → CC(=S)C(C)/N=C/C12[CH-][S+]1N2: 132 ± 3, -27 ± 3
- O=CC(=O)C=O.OC1C=CCC1 → O=CC(O)(C=O)C1C=C(O)CC1: 107 ± 2, -135 ± 2
- C=C=C(N)NO.CP/C=C\CO → C=C(/C(N)=N/O)C(CCO)PC: 123 ± 4, -263 ± 4
- C=N/C(Cl)=C\F.CC(=N)C(=N)N → CC(=N)/C(N)=N\C/N=C(\Cl)CF: 169 ± 4, -93 ± 4
- Cn1oc(=S)c(=O)n1O.O=C=C=CO → CN1OC(=S)C(O)(C(=C=O)C=O)N1O: -21 ± 4, -129 ± 4
- CC(N)C(=S)S.CC1(NO)CC1 → C[C@@H](N)[C@@H](S)SONC1(C)CC1: 260 ± 4, 10 ± 4
- C1CPON1.CN1C(=O)N1C → CN1C(OP2CCNO2)N1C: 189 ± 3, -139 ± 3
- C=C(F)N=O.C=C1C(O)N1O → C=C1C(OC/C(F)=N\O)N1O: 113 ± 3, -118 ± 3
- C=C(O)P(C)N.CCC(=N)SN → CCC(N)(CC(=O)P(C)N)SN: 85 ± 4, -92 ± 4
- C=CC(=S)C=S.CC(O)(F)CS → C=CC(=S)[C@@H](S)O[C@@](C)(F)CS: 147 ± 4, -35 ± 4
- C=C1CC1.CC(=N)OC=O → C=C(NC1(C)CC1)OC=O: 165 ± 3, -101 ± 3
- CC1NC=C1S.[C-]#[N+]/C=C/O → [C-]#[N+][C@@H](CO)[C@H]1N[C@H](C)C1=S: 99 ± 3, -128 ± 3
- C/N=C(\F)CF.CC1=CC1(O)F → C=N[C@@](F)(CF)[C@H]1[C@H](C)[C@@]1(O)F: 131 ± 4, -153 ± 4